Easiest reactions found, calculated (electronic energies, gas phase; relative to separate molecules; closed-shell steps only; machine-learned potential, ±0.7 kcal/mol)

reactant: C=CO.CSC(=O)CB(O)O
product: CSC(CB(O)O)OCC=O
barrier: 102 kcal/mol
reaction energy: 0 kcal/mol

reactant: C=CCC(=O)SC.C=CO
product: CSC(=O)CCCCC=O
barrier: 29 kcal/mol
reaction energy: -33 kcal/mol

reactant: C=CCC(=O)SC.C=CO
product: CSC(=O)/C=C/CC(C)O
barrier: 33 kcal/mol
reaction energy: -27 kcal/mol

reactant: C=CCC(=O)SC.C=CO
product: C=C/C=C(\OC(C)O)SC
barrier: 34 kcal/mol
reaction energy: -6 kcal/mol

reactant: C=CCC(=O)SC.C=CO
product: C=CCC(O)(OC=C)SC
barrier: 40 kcal/mol
reaction energy: -1 kcal/mol

reactant: C=CCC(=O)SC.C=CO
product: C=COCCCC(=O)SC
barrier: 54 kcal/mol
reaction energy: -17 kcal/mol

reactant: C=CO.CSC(=O)C[Si](C)(C)C
product: CSC(O)(CC=O)C[Si](C)(C)C
barrier: 26 kcal/mol
reaction energy: -7 kcal/mol

reactant: C=CO.CSC(=O)CN
product: CSC(O)(CN)CC=O
barrier: 20 kcal/mol
reaction energy: -15 kcal/mol

reactant: C=CO.CSC(=O)CN
product: CS/C(=C/N)OC(C)O
barrier: 38 kcal/mol
reaction energy: -7 kcal/mol

reactant: C=CO.CSC(=O)CN
product: CSC(CN)OCC=O
barrier: 60 kcal/mol
reaction energy: 1 kcal/mol

reactant: C=CO.CSC(=O)CN
product: CC(O)CSC(=O)CN
barrier: 84 kcal/mol
reaction energy: -24 kcal/mol

reactant: C=CO.CSC(C)=O
product: CSC(C)(O)CC=O
barrier: 23 kcal/mol
reaction energy: -11 kcal/mol

reactant: C=CO.CSC(C)=O
product: CSCC(O)C(C)=O
barrier: 55 kcal/mol
reaction energy: -15 kcal/mol

reactant: C=CO.CSC(=O)CC(N)=O
product: CSC(O)(CC=O)CC(N)=O
barrier: 23 kcal/mol
reaction energy: -14 kcal/mol

reactant: C=CO.CSC(=O)CC(N)=O
product: C=COC(N)(O)CC(=O)SC
barrier: 28 kcal/mol
reaction energy: 2 kcal/mol

reactant: C=CO.CSC(=O)CC(N)=O
product: CSC(=O)CC(N)(O)CC=O
barrier: 28 kcal/mol
reaction energy: -7 kcal/mol

reactant: C=CO.CSC(=O)CC(N)=O
product: CSC(=O)CC(=N)OC(C)O
barrier: 39 kcal/mol
reaction energy: -11 kcal/mol

reactant: C=CO.CSC(=O)CC(N)=O
product: CSC(=O)CC(=O)NCCO
barrier: 73 kcal/mol
reaction energy: -17 kcal/mol

reactant: C=CO.CSC(=O)CC1CC1
product: CS/C(=C/C1CC1)OC(C)O
barrier: 41 kcal/mol
reaction energy: -3 kcal/mol

reactant: C=CO.CSC(=O)CC1CC1
product: CSCC(O)C(=O)CC1CC1
barrier: 55 kcal/mol
reaction energy: -15 kcal/mol

reactant: C=CO.CSC(=O)CC1CC1
product: CSC(CC1CC1)OCC=O
barrier: 62 kcal/mol
reaction energy: 2 kcal/mol

reactant: C=CO.CSC(=O)CCN
product: CSC(O)(CC=O)CCN
barrier: 26 kcal/mol
reaction energy: -13 kcal/mol

reactant: C=CO.CSC(=O)CCN
product: C=COC(O)(CCN)SC
barrier: 39 kcal/mol
reaction energy: 4 kcal/mol

reactant: C=CO.CSC(=O)CCN
product: CSC(O)CC(=O)CCN
barrier: 42 kcal/mol
reaction energy: -13 kcal/mol

reactant: C=CO.CSC(=O)CCN
product: CC(O)CSC(=O)CCN
barrier: 84 kcal/mol
reaction energy: -23 kcal/mol